Lowest calculated barriers found (electronic energies, gas phase; products apart; closed-shell steps only; machine-learned potential)

reaction, barrier, reaction energy (eV)
CC(=S)ONC(Br)=C=S >> CC(=O)SS[C]C(=N)Br  0.51 ± 0.03  -1.15 ± 0.03
CC(=S)ONC(Br)=C=S >> C[C@@]12ON[C@@](Br)(S1)C2=S  1.63 ± 0.09  -0.32 ± 0.03
CC(=S)ONC(Br)=C=S >> CC1(S)ON=C(Br)C1=S  1.90 ± 0.09  -1.18 ± 0.03
CC[SiH2]C(S)(Cl)OC(=O)NC >> CC[SiH2]C(=S)Cl.CNC(=O)O  0.89 ± 0.03  +0.23 ± 0.03
CC[SiH2]C(S)(Cl)OC(=O)NC >> CC[SiH2]C(=S)OC(=O)NC.Cl  1.30 ± 0.03  +0.29 ± 0.03
CC1NC/C1=C(/Cl)C(=O)F >> CC1NC=C1/C(Cl)=C(\O)F  1.97 ± 0.03  +0.98 ± 0.03
CC1NC/C1=C(/Cl)C(=O)F >> C[C@@H]1N[C@@H]2OC(F)=C(Cl)[C@H]12  2.23 ± 0.03  +0.40 ± 0.03
CC1NC/C1=C(/Cl)C(=O)F >> O/C(F)=C(/Cl)[C@@]12CN[C@@H]1C2  3.03 ± 0.03  +1.46 ± 0.03
C[Si](C)(C)N >> C.C[Si](C)=N  3.52 ± 0.02  +2.10 ± 0.02
C[Si](C)(C)N >> C.C=[Si](C)N  3.86 ± 0.02  +2.19 ± 0.02
C[Si](C)(C)N >> C[SiH](C)CN  4.76 ± 0.02  +1.57 ± 0.02